Computed reactions, easiest found (gas phase, electronic energies)

Reactions of CCC[C@@]1([C@@H](C)NN)C[SiH2]1
* CCC[C@@H]1C[SiH2]N(N)[C@@H]1C, activation energy 34.9 ± 0.7 kcal/mol, reaction energy -46.2 ± 0.7 kcal/mol
* CCC/C([SiH2]C)=C(/C)NN, activation energy 60.4 ± 2.1 kcal/mol, reaction energy -26.1 ± 0.8 kcal/mol
* C[C@@H](NN)[C@@]1(C)CCC[SiH2]1, activation energy 70.0 ± 0.7 kcal/mol, reaction energy -30.9 ± 0.7 kcal/mol